Hydrogen shift, calculated (electronic energies, gas phase; closed-shell steps only; from a machine-learned potential)

barrier, reaction energy in kcal/mol
- CSSN1N=CCC=C1C → CSS[NH+]1[N-]C=CC=C1C: 47.5 ± 0.7, 39.0 ± 0.7
- CB1OC(C)NS1 → C[BH-]1OC(C)=[NH+]S1: 55.5 ± 0.5, 21.0 ± 0.5
- CC1=CN(N)CC1 → CC1C=[N+](N)[CH-]C1: 63.8 ± 0.5, 33.4 ± 0.5
- CC1=CC(=N)NCC1 → CC1C=C([NH-])[NH+]=CC1: 75.0 ± 0.6, 47.4 ± 2.1
- CC[C@H]1O[C@@](C)(F)[C@H]1C → CC[C@H]1[OH+][C@@](C)(F)[C-]1C: 98.6 ± 0.6, 90.3 ± 0.7
- COc1ccc(CN=C=S)cc1 → COC1=CC/C(=C\N=C=S)C=C1: 99.0 ± 0.8, 22.6 ± 0.8